Isomers, calculated energies in kcal/mol (gas phase, no zero-point energy; best shapes found; machine-learned potential, ±0.7 kcal/mol)

isomer,energy
CN[C@@H]1CO[SiH2][C@H]2C[C@H]2C1,0.0
CNC1COC([SiH3])=C(C)C1,26.5
C=C1C[C@H](NC)CO[C@H]1[SiH3],34.8
CN[C@@H]1CO[C@@]2([SiH3])C[C@H]2C1,40.8
C/N=C/C[C@@H]1C[C@]1([SiH3])OC,53.3
C/N=C/CO[C@@]1([SiH3])C[C@H]1C,53.4
C/N=C\CO[C@@]1([SiH3])C[C@H]1C,56.4
CNC1C=CC[C-]([SiH3])[OH+]C1,110.9

isomer,energy
C[C@@H](Cl)CC(=O)[C@@H](C)F,0.0
C[C@@H](F)C(=O)[C@@H](C)CCl,2.1
CC[C@@H](Cl)C(=O)[C@@H](C)F,3.7
C/C(CCl)=C(\O)C(C)F,10.7